Isomers, calculated energies in kcal/mol (electronic energies, gas phase; best shapes found)

isomer,energy
C=C(CSC=O)SC,0
CSC1=COCSC1,2 ± 1
C=C(COC=S)SC,11 ± 1

isomer,energy
CC1=C(O/C(C)=N\O)C1C,0
CC1=C(C)C12OC2(C)NO,11 ± 1
C=C(NO)OC1=C(C)C1C,15 ± 1
C=C(NO)O[C]/C(C)=C\C,25 ± 1

isomer,energy
C[C@]1(Br)C[C@@H](Cl)C1,0
C=C(Br)C(Cl)CC,1 ± 1
C[C@@]1(Br)CC[C@@H]1Cl,1 ± 1

isomer,energy
CC1(Br)CCCC1=S,0
CC1(Br)CCC=C1S,1 ± 1
S=C1CCCC1CBr,2 ± 1

isomer,energy
COC/C(O)=C(\S)CC=O,0
COCC(=O)C(S)/C=C\O,2 ± 1
COCC(O)/C(S)=C\C=O,2 ± 1
COCC(=O)/C(S)=C\CO,6 ± 1
COCC1OOCCC1=S,59 ± 1
COCC1OOCC=C1S,60 ± 1
COCC([O-])C(=[SH+])/C=C\O,70 ± 2

isomer,energy
C=C(ON(C)C)C(F)Cl,0
CN(C)O/C(=C/F)CCl,4 ± 1
CN(C)O[C@@]1(F)C[C@H]1Cl,8 ± 1